Lowest calculated barriers found (electronic energies, gas phase; relative to separate molecules; products in contact; machine-learned potential)

# CC1CBN1.CC[C-]1[S+]2OC12C
- CC(C)NBCC[C-]1[S+]2OC12C: barrier 218 ± 4 kJ/mol; energy change -125 ± 4 kJ/mol

---

# C=NC#COCN=O
- C=NOC(=C=O)N=C: barrier 71 ± 2 kJ/mol; energy change -190 ± 2 kJ/mol  ([3,3] sigmatropic shift)
- C=NC#C[O-].C=[N+]=O: barrier 144 ± 9 kJ/mol; energy change +39 ± 9 kJ/mol  (dissociation)
- C=N/C=C1/OC=NO1: barrier 223 ± 2 kJ/mol; energy change -277 ± 2 kJ/mol
- C=N[C]C1OC=NO1: barrier 228 ± 2 kJ/mol; energy change -146 ± 2 kJ/mol
- C=NC#CO/C=N/O: barrier 256 ± 2 kJ/mol; energy change -71 ± 2 kJ/mol  ([1,3] hydrogen shift)